Easiest reactions found, calculated (gas phase, electronic energies; products apart)

reaction, barrier, reaction energy (kJ/mol)
C=C(CC(N)(N)O)OC>>C=C(CC(=N)N)OC.O,187 ± 3,+28 ± 3
C=C(CC(N)(N)O)OC>>C=C(CC(N)=O)OC.N,189 ± 3,-19 ± 3
C=C(CC(N)(N)O)OC>>C=C(C)OC.N=C(N)O,223 ± 3,+25 ± 3
C=C(CC(N)(N)O)OC>>C=C(CC(=N)O)OC.N,241 ± 3,+31 ± 3
C=C(CC(N)(N)O)OC>>C=C(/C=C(/N)O)OC.N,306 ± 3,+49 ± 3
C=C(CC(N)(N)O)OC>>CCC(=O)CC(N)(N)O,342 ± 3,-96 ± 3
C/C=C/C(O)CCC=C=S>>C/C=C/C1CCCC(=S)O1,221 ± 3,-96 ± 3
C/C=C/C(O)CCC=C=S>>CC=C=CCCC=C=S.O,343 ± 3,+104 ± 3
C=CC(=C=NCC)OC>>CC/N=C1/CC=C1OC,137 ± 3,-36 ± 3
C=CC(=C=NCC)OC>>C=CC(C#N)(CC)OC,177 ± 9,-127 ± 3
C=CC(=C=NCC)OC>>CCC/C=C(\C#N)OC,178 ± 9,-139 ± 3
C=CC(=C=NCC)OC>>C/C=N\[C]/C(=C\C)OC,224 ± 3,+50 ± 3
C=CC(=C=NCC)OC>>CC[NH+]1[C-]=C(OC)C=C1,269 ± 3,+117 ± 3
C=CC(=C=NCC)OC>>C=C/C(=C/N=C/C)OC,284 ± 3,-69 ± 3